Easiest calculated reactions found for C1CC(C2CS2)C1, by partner (electronic energies, gas phase; relative to separate molecules; closed-shell steps only; machine-learned potential)

hydrazine: NNC(CS)C1CCC1, barrier 1.80 ± 0.03 eV, ΔE -0.73 ± 0.03 eV
phosphaethene: C=PCC(S)C1CCC1, barrier 2.05 ± 0.09 eV, ΔE -1.04 ± 0.03 eV
hydrogen fluoride: FCC(S)C1CCC1, barrier 2.15 ± 0.02 eV, ΔE -0.34 ± 0.02 eV
hydrogen sulfide: SCC(S)C1CCC1, barrier 2.32 ± 0.03 eV, ΔE -0.75 ± 0.02 eV
isoprene: C/C=C(/C)C[C@@H]1S[C@H]1C1CCC1, barrier 2.43 ± 0.09 eV, ΔE -0.99 ± 0.04 eV
formonitrile oxide: [CH2-][S+]1C=NOC1C1CCC1, barrier 3.83 ± 0.09 eV, ΔE 0.55 ± 0.03 eV